Calculated reaction energies (gas phase, no zero-point energy; reactants and products apart; ±0.6 kcal/mol)

BCC(C)C=S.C1[C@@H]2C[C@H]1PO2
  BC[C@H](C)CSP1O[C@@H]2C[C@H]1C2   reaction energy -42.8 kcal/mol  (addition)
  C=CC[BH2-][O+]1P[C@@H]2C[C@H]1C2.C=S   reaction energy +13.2 kcal/mol

C#C[C@H](F)[C@@H](O)CC
  C=C=CF.CCC=O   reaction energy +18.4 kcal/mol
  C/C=C\O.C=C=CF   reaction energy +26.9 kcal/mol
  CCC(O)C=C=CF   reaction energy +3.3 kcal/mol  ([1,3] shift of a group)
  C#C/C=C(/O)CC.F   reaction energy +3.3 kcal/mol  (loss of hydrogen fluoride)
  C#C/C(F)=C\CC.O   reaction energy +11.9 kcal/mol  (loss of water)
  C=C1O[C@@H](CC)[C@H]1F   reaction energy -8.5 kcal/mol
  C#C[C@H](CC)[C@@H](O)F   reaction energy -9.5 kcal/mol

CCSSC(C)(C)Cl
  CCSC(C)(C)SCl   reaction energy +8.9 kcal/mol
  C=C(C)SSCC.Cl   reaction energy +19.3 kcal/mol  (loss of hydrogen chloride)
  CCSSC(C)CCl   reaction energy +1.7 kcal/mol